Hydrogen shift: 10 computed examples (gas phase, no zero-point energy; closed-shell steps only; ±0.6 kcal/mol)

reaction energy in kcal/mol
N[C@@H]1CN[C@@H](O)C1 → N[C@H]1[CH-][C@H](O)[NH2+]C1: 56.3
F[C@@]1(Cl)ON=C[C@@H]2SC=C21 → FC1(Cl)[OH+][N-]C=C2SC=C21: 53.7
O=C/C=C/Cc1ccccc1 → O=C/C=C/C=C1/C=CC=CC1: 24.0
O=C=C1NNCCO1 → O=C=C1[NH2+]N[CH-]CO1: 77.8
CCN(C)C1=CNNC1 → CCN(C)C1=C[NH2+]N[CH-]1: 50.9
NCc1ccc(N)cc1 → N=C1C=CC(CN)=CC1: 26.1
COCC1CCCCN1 → COCC1[CH-]CCC[NH2+]1: 67.7
C=C1CONCC1CC → C=C1[CH-]O[NH2+]CC1CC: 67.6
CC[C@@H]1C[C@@H](O)CN1C → CCC1[CH-]C(O)C[NH+]1C: 58.4
COCC1CCCCN1 → COCC1CC[CH-]C[NH2+]1: 69.7